Easiest reactions found, calculated (gas phase, electronic energies; products apart; closed-shell steps only; from a machine-learned potential)

Start: C[C@@H]1N[C@@H](C=O)CCO[C@@H]1N

| product | barrier (kJ/mol) | reaction energy (kJ/mol) | kind |
|---|---|---|---|
| C[C@@H](C=N)N[C@@H](C=O)CCO | 243 ± 3 | 34 ± 3 |  |
| C[C@@H]1[NH2+][C@@H]([C-]=O)CCO[C@@H]1N | 253 ± 3 | 252 ± 3 | [1,3] hydrogen shift |
| CC(=N)C(N)OCC/C=C\O | 260 ± 3 | 56 ± 3 |  |
| C[C@@H]1N/C(=C/O)CCO[C@@H]1N | 314 ± 3 | 27 ± 3 | [1,3] hydrogen shift |

---

Start: C=NC(=C)[C@@H]1OC[C@@H]1C

| product | barrier (kJ/mol) | reaction energy (kJ/mol) | kind |
|---|---|---|---|
| C=CCO/C=C(/C)N=C | 226 ± 3 | 4 ± 3 |  |
| C[C@H]1COCN=C2C[C@H]21 | 230 ± 3 | 7 ± 3 |  |
| C=NC(=C)/C=C\C.C=O | 250 ± 9 | 46 ± 3 | retro-[2+2] cycloaddition |
| C=CC.C=NC(=C)C=O | 258 ± 3 | 22 ± 3 | retro-[2+2] cycloaddition |
| C=C1[C@@H]2OC[C@@H]2CN1C | 322 ± 9 | -50 ± 3 |  |
| C=NC(=C)/C=C(/C)CO | 397 ± 3 | -50 ± 3 |  |

---

Start: CCC(C)(Cl)/C(C)=C(\C)F

| product | barrier (kJ/mol) | reaction energy (kJ/mol) | kind |
|---|---|---|---|
| C=C(CC)/C(C)=C(\C)F.Cl | 168 ± 3 | 62 ± 3 | loss of hydrogen chloride |
| C=C(F)/C(C)=C(/C)CC.Cl | 168 ± 3 | 71 ± 3 | loss of hydrogen chloride |
| C=C=C(C)C(C)(Cl)CC.F | 290 ± 3 | 94 ± 3 | loss of hydrogen fluoride |
| C=C(F)/C(C)=C(/C)Cl.CC | 327 ± 9 | 99 ± 3 | loss of ethane |

---

Start: CCN1CC[C@@H](P)O[C@H]1N

| product | barrier (kJ/mol) | reaction energy (kJ/mol) | kind |
|---|---|---|---|
| CCN(C=N)CCC(O)P | 191 ± 3 | 9 ± 3 |  |
| CCN(CCC=P)C(N)O | 218 ± 3 | 45 ± 3 |  |
| CCNCCC(P)OC=N | 225 ± 3 | 42 ± 3 |  |

---

Start: C/C(F)=C1\CCC1(C)Br

| product | barrier (kJ/mol) | reaction energy (kJ/mol) | kind |
|---|---|---|---|
| C=C=C1CCC1(C)Br.F | 304 ± 3 | 115 ± 3 | loss of hydrogen fluoride |

---

Start: CC1=C[C@@H]2N[C@@]1(S)OO2

| product | barrier (kJ/mol) | reaction energy (kJ/mol) | kind |
|---|---|---|---|
| CC1=CC(OO)NC1=S | 131 ± 3 | -101 ± 3 |  |
| CC1=CC(OO)N=C1S | 143 ± 3 | -48 ± 3 |  |
| CC1=CC=NC1(S)OO | 152 ± 3 | -34 ± 3 |  |
| CC1=C[C@@H]2[NH2+][C@@]1([S-])OO2 | 170 ± 3 | 59 ± 3 | [1,3] hydrogen shift |

---

Start: C=CNC#CC/N=C\C

| product | barrier (kJ/mol) | reaction energy (kJ/mol) | kind |
|---|---|---|---|
| C=C[N-]CC=C=[NH+]C=C | 205 ± 3 | 164 ± 9 | [1,5] hydrogen shift |
| C#C.C/C=N\CC=C=N | 270 ± 3 | 103 ± 3 | loss of acetylene |
| C=CN=C=C1CN1CC | 273 ± 3 | 66 ± 3 |  |
| C/C=N\CC#C/N=C/C | 276 ± 3 | -18 ± 3 | [1,3] hydrogen shift |
| C/C=N\CC1=CN=CC1 | 297 ± 3 | -166 ± 3 |  |

---

Start: C=C(S)CSCCl

| product | barrier (kJ/mol) | reaction energy (kJ/mol) | kind |
|---|---|---|---|
| C=C(C)S.S=CCl | 173 ± 2 | 92 ± 2 |  |
| C=C(S)CCl.C=S | 242 ± 2 | 116 ± 2 |  |
| CC(=S)CSCCl | 251 ± 2 | -7 ± 2 | [1,3] hydrogen shift |
| Cl.S=C1CCSC1 | 293 ± 2 | -12 ± 2 | loss of hydrogen chloride |
| SC1(SCCl)CC1 | 328 ± 9 | 36 ± 2 |  |
| C=C=CSCCl.S | 369 ± 2 | 150 ± 2 | loss of hydrogen sulfide |